Computed reactions and their energies (gas phase, electronic energies; products apart; machine-learned potential)

C=CCC(OC)C(=N)CS

| product | reaction energy (kJ/mol) |
|---|---|
| CO[C@@H]1C[C@H](C)N/C1=C\S | -62 ± 3 |
| CO[C@@H]1C[C@@H](C)N=C1CS | -71 ± 3 |
| COC1CCCSCC1=N | -73 ± 3 |
| C=CC/C(OC)=C(\N)CS | 12 ± 3 |
| C=CCC(C#N)OC.CS | 39 ± 3 |

C=CN(C#CC)C#CN

| product | reaction energy (kJ/mol) |
|---|---|
| C=C[N+]1=C=C(C)C(N)=[C-]1 | 68 ± 9 |
| C=CN1C(=C=N)/C1=C/C | -4 ± 3 |
| C=CN([C]C=N)C#CC | 65 ± 3 |
| C#CC.C=CN=C=C=N | 70 ± 3 |